Easiest reactions found, calculated (gas phase, no zero-point energy; reactants and products apart; closed-shell steps only)

Reactant: C1=C2CCC(=NO1)O2
Product: N#CCCC(=O)C=O
Reaction energy: -104.0 ± 0.6 kcal/mol
Barrier: 2.3 ± 0.6 kcal/mol

Reactant: C=C(C)C(F)=C=O
Product: CC1=C(F)C(=O)C1
Reaction energy: -12.6 ± 0.5 kcal/mol
Barrier: 20.3 ± 0.5 kcal/mol

Reactant: C=C(C)C(F)=C=O
Product: C=C1CC1(F)C=O
Reaction energy: 11.9 ± 0.5 kcal/mol
Barrier: 52.1 ± 2.1 kcal/mol

Reactant: C=C(C)C(F)=C=O
Product: CC1=CC1(F)C=O
Reaction energy: 12.1 ± 0.5 kcal/mol
Barrier: 65.0 ± 2.1 kcal/mol

Reactant: COCC1(O)NCCC=C1N
Product: COCC(=O)/C(N)=C\CCN
Reaction energy: 12.9 ± 0.8 kcal/mol
Barrier: 35.6 ± 0.8 kcal/mol

Reactant: COCC1(O)NCCC=C1N
Product: COCC1([O-])[NH2+]CCC=C1N
Reaction energy: 22.7 ± 0.8 kcal/mol
Barrier: 38.2 ± 0.8 kcal/mol

Reactant: COCC1(O)NCCC=C1N
Product: COCC1=NCCC=C1N.O
Reaction energy: 10.1 ± 0.8 kcal/mol
Barrier: 51.7 ± 0.8 kcal/mol

Reactant: COCC1(O)NCCC=C1N
Product: CO[C@@H]1[C@@]2(N)CCCN[C@@]12O
Reaction energy: 19.1 ± 0.8 kcal/mol
Barrier: 73.5 ± 0.8 kcal/mol

Reactant: COCC1(O)NCCC=C1N
Product: CO/C=C(O)/C(N)=C\CCN
Reaction energy: 18.1 ± 0.8 kcal/mol
Barrier: 74.5 ± 0.8 kcal/mol

Reactant: COCC1(O)NCCC=C1N
Product: C=C[C@H](N)[C@@](O)(COC)N=C
Reaction energy: 25.8 ± 0.8 kcal/mol
Barrier: 83.3 ± 0.8 kcal/mol

Reactant: COCC1(O)NCCC=C1N
Product: COC.NC1=CCCN=C1O
Reaction energy: 10.8 ± 0.8 kcal/mol
Barrier: 102.1 ± 0.8 kcal/mol

Reactant: ON/C=C/Br
Product: [O-]/[NH+]=C\CBr
Reaction energy: -4.4 ± 0.3 kcal/mol
Barrier: 31.2 ± 0.4 kcal/mol

Reactant: ON/C=C/Br
Product: N=CC(O)Br
Reaction energy: -43.4 ± 0.3 kcal/mol
Barrier: 45.6 ± 2.0 kcal/mol

Reactant: ON/C=C/Br
Product: O/N=C/CBr
Reaction energy: -14.6 ± 0.3 kcal/mol
Barrier: 52.6 ± 0.3 kcal/mol

Reactant: ON/C=C/Br
Product: O[C@H]1N[C@@H]1Br
Reaction energy: -24.5 ± 0.3 kcal/mol
Barrier: 54.5 ± 2.0 kcal/mol

Reactant: ON/C=C/Br
Product: BrCC1NO1
Reaction energy: 4.0 ± 0.3 kcal/mol
Barrier: 71.3 ± 0.3 kcal/mol

Reactant: ON/C=C/Br
Product: N=C=CBr.O
Reaction energy: -15.6 ± 0.3 kcal/mol
Barrier: 73.3 ± 0.4 kcal/mol

Reactant: N#COC(O)COOO
Product: N=C=O.O=CCOOO
Reaction energy: -10.5 ± 0.6 kcal/mol
Barrier: 20.1 ± 0.6 kcal/mol

Reactant: N#COC(O)COOO
Product: N=C=O.O/C=C\OOO
Reaction energy: -7.0 ± 0.6 kcal/mol
Barrier: 32.0 ± 0.6 kcal/mol

Reactant: N#COC(O)COOO
Product: N#CO.O=CCOOO
Reaction energy: 14.2 ± 0.7 kcal/mol
Barrier: 39.0 ± 0.6 kcal/mol

Reactant: CC(N)SCP.O=NC=C1CC1
Product: CC(N)SCPC1(CN=O)CC1
Reaction energy: -32.0 ± 2.2 kcal/mol
Barrier: 61.7 ± 2.2 kcal/mol